Computed reactions and their energies (gas phase, electronic energies; relative to separate molecules; closed-shell steps only; ±3 kJ/mol)

# C=CC=C.Nc1ccc(CC(=O)F)cc1
- C=CC(C)O/C(F)=C/c1ccc(N)cc1: energy change +32 kJ/mol

---

# C=CC=C.O=C(F)CF
- FCC1(F)CC=CCO1: energy change -81 kJ/mol
- C=CC(C)O/C(F)=C/F: energy change +51 kJ/mol
- C=C=CCC(O)(F)CF: energy change +8 kJ/mol
- C/C=C\CC(F)C(=O)F: energy change -103 kJ/mol
- C=CC(CF)C(=O)CF: energy change -32 kJ/mol
- C=CCCO/C(F)=C/F: energy change +60 kJ/mol

---

# C=CC=C.CN(C)CC(=O)F
- CN(C)CC1(F)CC=CCO1: energy change -69 kJ/mol
- C=CCCO/C(F)=C/N(C)C: energy change +56 kJ/mol
- C=C=CCC(O)(F)CN(C)C: energy change +24 kJ/mol
- C=CC(C)CN(C)CC(=O)F: energy change -92 kJ/mol

---

# C=C/C=C/OC.CC(=O)OCC(=O)F
- CO[C@H]1C=CC[C@](C)(OCC(=O)F)O1: energy change -36 kJ/mol
- CO[C@H]1C=CCO[C@]1(F)COC(C)=O: energy change -36 kJ/mol
- C=C[C@H](C=O)[C@@](F)(COC(C)=O)OC: energy change -32 kJ/mol

---

# C=C/C=C/OC.O=C(F)CCCO
- CO/C=C/C(C)OCCCC(=O)F: energy change -56 kJ/mol

---

# C=C/C=C\OC.O=C(F)CF
- C=CCC(OC)O/C(F)=C/F: energy change +39 kJ/mol
- CO/C=C\CCO/C(F)=C/F: energy change +59 kJ/mol
- C=C=C[C@H](OC)[C@](O)(F)CF: energy change +26 kJ/mol
- C=C=C[C@H](OC)[C@@](O)(F)CF: energy change +25 kJ/mol
- COC(/C=C\CC(=O)F)CF: energy change -92 kJ/mol